Calculated start, saddle point and product (gas phase, no zero-point energy; ±3 kJ/mol)

C=NC(=C)C(C)(CN)OC → C=N.C=N/C(C)=C(\C)OC

24
reactant, positions in Å
C -3.14 0.70 0.19
N -1.96 0.88 -0.25
C -0.88 0.52 0.58
C -0.78 0.95 1.84
C 0.20 -0.26 -0.14
C -0.39 -1.55 -0.70
C 0.77 0.59 -1.29
N 1.42 1.82 -0.89
O 1.20 -0.52 0.84
C 2.28 -1.33 0.43
H -3.33 0.23 1.16
H -3.98 1.02 -0.41
H 0.09 0.71 2.43
H -1.55 1.57 2.27
H -1.25 -1.32 -1.32
H -0.71 -2.21 0.11
H 0.33 -2.08 -1.32
H 1.48 -0.02 -1.84
H -0.04 0.82 -1.97
H 0.73 2.48 -0.55
H 2.04 1.64 -0.11
H 2.83 -0.90 -0.41
H 1.96 -2.34 0.17
H 2.95 -1.39 1.28

24
transition state, 207 kJ/mol above the reactant
C -3.13 0.87 0.33
N -2.08 0.46 -0.25
C -0.90 0.32 0.51
C -0.48 1.33 1.41
C 0.06 -0.56 -0.01
C -0.32 -1.66 -0.95
C 0.83 0.90 -1.23
N 1.19 1.97 -0.50
O 1.11 -0.78 0.87
C 2.15 -1.62 0.42
H -3.18 1.08 1.40
H -4.03 1.00 -0.26
H 0.21 1.02 2.19
H -1.22 2.06 1.73
H -1.17 -1.34 -1.55
H -0.61 -2.56 -0.41
H 0.50 -1.92 -1.62
H 1.59 0.20 -1.56
H -0.01 1.02 -1.90
H 0.33 1.93 0.56
H 2.10 1.80 -0.07
H 2.64 -1.24 -0.48
H 1.80 -2.64 0.23
H 2.88 -1.65 1.23

24
product, +66 kJ/mol relative to the reactant
C -2.49 1.55 -0.20
N -1.88 0.43 -0.30
C -0.82 0.15 0.57
C -0.43 1.12 1.65
C -0.18 -1.02 0.38
C -0.52 -2.02 -0.68
C 0.93 1.50 -1.76
N 1.07 2.62 -1.18
O 0.81 -1.35 1.27
C 1.88 -2.13 0.77
H -2.24 2.32 0.52
H -3.30 1.75 -0.89
H 0.41 0.73 2.21
H -1.25 1.29 2.34
H -1.40 -1.68 -1.21
H -0.72 -2.99 -0.23
H 0.29 -2.14 -1.39
H 1.75 0.80 -1.94
H -0.05 1.20 -2.10
H -0.14 2.08 1.21
H 2.04 2.77 -0.92
H 2.37 -1.64 -0.07
H 1.55 -3.13 0.47
H 2.59 -2.23 1.59

Changing bonds at start, saddle and product (Å; atoms numbered as listed): C5-C7 1.54, 2.05, 3.49; N8-H20 1.01, 1.36, 2.74; C4-H20 3.21, 1.32, 1.09